Calculated barriers for different R in [R]C(F)COC(F)(F)F (loss of hydrogen fluoride) (gas phase, electronic energies; products apart; closed-shell steps only; lowest routes found; ±0.8 kcal/mol)

R = ethynyl: C#CC(F)COC(F)(F)F → C#C/C=C/OC(F)(F)F.F

R,barrier / kcal/mol,reaction energy / kcal/mol
cyano,69.0,5.7
H,67.2,11.8
acetyl,68.2,10.1
4-chlorophenyl,64.7,11.0
methoxymethyl,66.1,14.0
difluoromethyl,69.0,12.3
ethynyl,65.5,7.8